Computed reactions and their energies (electronic energies, gas phase; products apart; ±0.7 kcal/mol)

From NC1(Cl)CNCC(S)=C1O
* Cl.N=C1CNCC(S)=C1O, reaction energy 11.1 kcal/mol
* NC1(Cl)CNCC(=S)C1=O.[H][H], reaction energy 32.5 kcal/mol
* O[C@@]12N[C@]1(Cl)CNC[C@H]2S, reaction energy 21.2 kcal/mol
* C=NCC(N)(Cl)/C(O)=C/S, reaction energy 18.5 kcal/mol